Computed reactions, easiest found (gas phase, electronic energies; relative to separate molecules; ±1.1 kcal/mol)

product, reaction energy, barrier (kcal/mol)

C=COC.O=C1C=C(C(F)(F)F)C(=O)O1
CO[C@H]1C[C@H]2C(=O)OC(=O)[C@]21C(F)(F)F	-24.4	25.6  ([2+2] cycloaddition)
CO[C@H]1C[C@]2(C(F)(F)F)C=C(OC2=O)O1	39.6	48.6  ([4+2] cycloaddition)
CO[C@H]1COC2=C(C(F)(F)F)[C@H]1C(=O)O2	48.6	62.9  ([4+2] cycloaddition)
CO[C@H]1COC2=C[C@]1(C(F)(F)F)C(=O)O2	49.3	64.6  ([4+2] cycloaddition)
CO[C@H]1COC2=C[C@@]1(C(F)(F)F)C(=O)O2	50.4	67.7  ([4+2] cycloaddition)

CC(=O)C1=CC(=O)OC1=O.CNC
CC(=O)C1=CC(=O)OC1(O)N(C)C	-10.5	25.7  (addition)